Easiest reactions found, calculated (electronic energies, gas phase; reactants and products apart; closed-shell steps only; from a machine-learned potential)

N#C[Si]1(N(N)S)CN1
  N#C[Si]1(N([NH3+])[S-])CN1   Ea = 37.8 ± 0.6 kcal/mol   ΔE 27.3 ± 0.6 kcal/mol  ([1,3] hydrogen shift)

COCCOCCN
  C=COCCN.CO   Ea = 73.8 ± 0.6 kcal/mol   ΔE 11.4 ± 0.6 kcal/mol  (loss of methanol)
  C=COCCOC.N   Ea = 74.3 ± 0.6 kcal/mol   ΔE 12.7 ± 0.6 kcal/mol  (loss of ammonia)
  C=COC.NCCO   Ea = 75.2 ± 0.6 kcal/mol   ΔE 9.3 ± 0.6 kcal/mol
  COCCNCCO   Ea = 81.5 ± 0.6 kcal/mol   ΔE -3.6 ± 0.6 kcal/mol
  C=N.COCCOC   Ea = 109.5 ± 0.6 kcal/mol   ΔE 24.9 ± 0.6 kcal/mol
  COCCOC(C)N   Ea = 114.5 ± 0.6 kcal/mol   ΔE -7.6 ± 0.6 kcal/mol

FC(F)C1=CC1.c1ccoc1
  FC(F)[C@@]12C[C@@H]1[C@H]1C=C[C@@H]2O1   Ea = 9.8 ± 0.8 kcal/mol   ΔE -39.7 ± 0.8 kcal/mol  ([4+2] cycloaddition)
  FC(F)[C@@]12C[C@@H]1[C@@H]1C=C[C@H]2O1   Ea = 10.4 ± 0.8 kcal/mol   ΔE -34.6 ± 0.8 kcal/mol  ([4+2] cycloaddition)

BrC1=CC1.F
  FC1(Br)CC1   Ea = 44.0 ± 0.3 kcal/mol   ΔE -36.5 ± 0.3 kcal/mol  (addition)
  F[C@@H]1C[C@H]1Br   Ea = 45.8 ± 0.4 kcal/mol   ΔE -36.0 ± 0.3 kcal/mol  (addition)
  C/C(Br)=C\F   Ea = 54.5 ± 0.4 kcal/mol   ΔE -46.8 ± 0.3 kcal/mol

C=C/C=C/OC.ClCC1=CC1
  CO[C@@H]1C=CC[C@]2(CCl)C[C@H]12   Ea = 13.5 ± 0.8 kcal/mol   ΔE -68.5 ± 0.8 kcal/mol  ([4+2] cycloaddition)
  CO[C@@H]1C=CC[C@@]2(CCl)C[C@@H]12   Ea = 14.7 ± 0.8 kcal/mol   ΔE -67.3 ± 0.8 kcal/mol  ([4+2] cycloaddition)
  CO[C@@H]1C=CC[C@H]2C[C@]21CCl   Ea = 15.8 ± 0.8 kcal/mol   ΔE -67.5 ± 0.8 kcal/mol  ([4+2] cycloaddition)

C=P.CC(C)C1=CC1
  CPC1CC1=C(C)C   Ea = 12.6 ± 0.6 kcal/mol   ΔE -47.3 ± 0.6 kcal/mol  (addition)
  CPC1C=C1C(C)C   Ea = 12.7 ± 0.6 kcal/mol   ΔE -30.4 ± 0.6 kcal/mol  (addition)
  CPC1(C(C)C)C=C1   Ea = 14.3 ± 0.6 kcal/mol   ΔE -25.3 ± 0.6 kcal/mol  (addition)
  CC(C)[C@@]12C[C@@H]1CP2   Ea = 37.3 ± 0.6 kcal/mol   ΔE -54.8 ± 0.6 kcal/mol  ([2+2] cycloaddition)